[1,5] shift of a group, calculated (gas phase, no zero-point energy; closed-shell steps only; machine-learned potential)

(barrier, reaction energy; eV)
CC1=C2CCC(C)(C=N1)O2>>CC1=CN=C(C)C2(CC2)O1  1.29 ± 0.03  -0.77 ± 0.03
C=C(F)/C(=N\CS)NO>>C=N/C(NO)=C(/F)CS  1.71 ± 0.03  0.26 ± 0.03
CC(/C=C/CBr)=C\S>>C=C/C=C(/C)C(S)Br  1.78 ± 0.03  0.23 ± 0.02
N=C=C(Br)C1C=CC=N1>>N=C=C(Br)C1C=CN=C1  1.62 ± 0.03  0.13 ± 0.03
O=Cc1cc(=O)[nH]o1>>O=CC(=O)/C=C1\NO1  2.04 ± 0.03  1.76 ± 0.02
C/C=C/C=C(/P)CO>>C=C(P)/C=C\C(C)O  2.25 ± 0.03  0.10 ± 0.02
N=C=C(Br)C1C=CC=N1>>N=C=C(Br)n1cccc1  2.06 ± 0.03  -0.27 ± 0.03
BC(=C=C(C)C=O)N=C>>B/C(C#CC)=N/CC=O  2.56 ± 0.03  0.31 ± 0.03
CC/C=C\C=C\OC>>C=C/C=C\C(C)OC  3.07 ± 0.01  0.13 ± 0.01
O=CC=C1CC1>>C=C1C=COC1  1.53 ± 0.01  -0.79 ± 0.01
CC(=O)/[O+]=C\C[Si](C)(C)C>>C=CO/C(C)=[O+]/[Si](C)(C)C  0.41 ± 0.03  -0.94 ± 0.03
CCC(C)=C=C(C#CF)OC>>CCC#CC(=C=C(C)F)OC  3.46 ± 0.03  -0.84 ± 0.03